Loss of hydrogen bromide: 6 computed examples (gas phase, electronic energies; products apart; closed-shell steps only)

(barrier, reaction energy; kcal/mol)
CC(C)(Br)C#CF | Br.C=C(C)C#CF | 47.6 ± 0.5 | 18.2 ± 0.5
CSC=C=C(P)C(C)Br | Br.C=CC(P)=C=CSC | 50.6 ± 0.6 | 20.8 ± 0.7
CC/C(N)=C/CCBr | Br.C=C/C=C(\N)CC | 57.5 ± 0.6 | 17.6 ± 0.6
O=C(C/C=C/Cl)C(Br)CO | Br.O=C(/C=C/O)C/C=C/Cl | 65.9 ± 2.1 | 14.2 ± 0.7
C=N[C@](C)(Cl)[C@](C)(Br)C=N | Br.C=NC(C)(Cl)C(C)=C=N | 66.7 ± 2.1 | 24.7 ± 0.7
C=N[C@H](C(=C)Br)[C@@H](C)O | Br.C=C=C(N=C)C(C)O | 68.1 ± 0.7 | 31.0 ± 0.7